Calculated reactions (gas phase, electronic energies; reactants and products apart; closed-shell steps only; machine-learned potential, ±0.8 kcal/mol)

CNC/C(=C/[CH:1](C)[NH2:2])[CH2:3]O → CNCC(/C=[CH:1]/C)=[CH:3]\O.[NH3:2] (loss of ammonia): broken C1–N2, C3–H4; formed N2–H4; ΔE = +4.5 kcal/mol, barrier 66.2 kcal/mol


C=[C:1]1C(CS)=N[C:2]1(C)C=O → C=[C:1]=C(CS)/N=[C:2](/C)C=O (ring opening): broken C1–C2; ΔE = +10.8 kcal/mol, barrier 33.4 kcal/mol

C[C:2]1([CH:3]=O)N=C(CS)C1=[CH2:1] → C[C:2]1=NC(CS)=C1[CH2:1][CH:3]=O ([1,5] shift of a group): broken C2–C3; formed C1–C3; ΔE = +28.2 kcal/mol, barrier 77.6 kcal/mol


CNB(C)[CH:1]=[O:2].ClC([CH3:3])=[C:4]1CC1 → CNB(C)[CH:1]([OH:2])[C:4]1(C(Cl)=[CH2:3])CC1 (addition): broken C3–H5; formed C1–C4, O2–H5; ΔE = -26.9 kcal/mol, barrier 23.5 kcal/mol

CNB(C)[CH:1]=[O:2].C[C:3](Cl)=C1C[CH2:4]1 → CNB(C)[C@@H:1]([OH:2])[C@:3](C)(Cl)C1=[CH:4]C1 (addition): broken C4–H5; formed C1–C3, O2–H5; ΔE = -1.9 kcal/mol, barrier 38.7 kcal/mol

CB(C=O)[NH:1]C.C[C:2](Cl)=[C:3]1CC1 → CB(C=O)[N:1](C)[C:2](C)(Cl)[CH:3]1CC1 (addition): broken N1–H4; formed N1–C2, H4–C3; ΔE = -20.4 kcal/mol, barrier 75.1 kcal/mol